Computed reactions, easiest found (gas phase, no zero-point energy; relative to the pair in contact; ±1.5 kcal/mol)

C=[N+]([O-])[O-].O=C1C=C(c2ccc(C(F)(F)F)cc2)C(=O)O1

| product | barrier (kcal/mol) | reaction energy (kcal/mol) | kind |
|---|---|---|---|
| O=C1OC([O-])=CC1(C[N+](=O)[O-])c1ccc(C(F)(F)F)cc1 | 4 | -11 | addition |